Computed reactions and their energies (electronic energies, gas phase; relative to separate molecules; closed-shell steps only; from a machine-learned potential, ±2 kJ/mol)

Cl/C=C\CBr.O=C=S
→ O=C(S)C(Cl)/C=C\Br: ΔE = 48 kJ/mol
→ OC(=S)C(Cl)/C=C/Br: ΔE = 57 kJ/mol
→ S=COC(Cl)/C=C/Br: ΔE = 110 kJ/mol